Computed reactions, easiest found (gas phase, no zero-point energy; relative to separate molecules; products apart, ions in contact; closed-shell steps only; from a machine-learned potential)

**C=CO**
- CC=O: activation energy 60.5 ± 0.2 kcal/mol, ΔE -9.3 ± 0.2 kcal/mol  ([1,3] hydrogen shift)
- C#C.O: activation energy 83.7 ± 0.2 kcal/mol, ΔE 30.1 ± 0.2 kcal/mol  (loss of water)
- C=C=O.[H][H]: activation energy 91.2 ± 0.2 kcal/mol, ΔE 25.6 ± 0.2 kcal/mol  (loss of hydrogen)

**Br.C#CC/C=C/O**
- C#CCCC(O)Br: activation energy 20.9 ± 0.5 kcal/mol, ΔE -22.5 ± 0.5 kcal/mol  (addition)
- Br.C=C1CC1C=O: activation energy 21.8 ± 0.6 kcal/mol, ΔE -6.3 ± 0.5 kcal/mol
- C#CCC(Br)CO: activation energy 39.6 ± 0.5 kcal/mol, ΔE -20.0 ± 0.5 kcal/mol  (addition)
- O[C@H]1[C@@H]2C[C@]12CBr: activation energy 40.5 ± 0.5 kcal/mol, ΔE -8.8 ± 0.5 kcal/mol
- O/C=C/C/C=C/Br: activation energy 41.1 ± 0.5 kcal/mol, ΔE -31.1 ± 0.5 kcal/mol  (addition)
- C=C(Br)C/C=C/O: activation energy 50.8 ± 0.5 kcal/mol, ΔE -33.1 ± 0.5 kcal/mol  (addition)

**Br.O/C=C/B(O)O**
- OB(O)CC=[OH+].[Br-]: activation energy 18.7 ± 0.5 kcal/mol, ΔE 17.8 ± 0.5 kcal/mol  (hydrogen transfer between molecules)
- OB(O)CC(O)Br: activation energy 22.6 ± 0.5 kcal/mol, ΔE -16.2 ± 0.5 kcal/mol  (addition)
- OCC(Br)B(O)O: activation energy 43.3 ± 0.5 kcal/mol, ΔE -15.5 ± 0.5 kcal/mol  (addition)

**C#CCC(CC)CC**
- C/C=C/CC.C=C=C: activation energy 60.4 ± 0.3 kcal/mol, ΔE 23.1 ± 0.3 kcal/mol
- C/C=C\CC.C=C=C: activation energy 63.7 ± 0.3 kcal/mol, ΔE 24.2 ± 0.3 kcal/mol
- C#CC.C/C=C/CC: activation energy 108.4 ± 0.4 kcal/mol, ΔE 21.7 ± 0.3 kcal/mol